Computed barriers and reaction energies (electronic energies, gas phase; reactants and products apart; ±0.8 kcal/mol)

C[NH:3]C.OCc1n[cH:1]cc[cH:2]1>>C[N:3](C)[CH:1]1C=C[CH2:2]C(CO)=N1
broken N3–H4; formed C1–N3, C2–H4
Ea = 40.0 kcal/mol   ΔE 7.5 kcal/mol

C[NH:3]C.OCc1c[cH:1][cH:2]cn1>>C[N:3](C)[CH:1]1C=C(CO)N=C[CH2:2]1
broken N3–H4; formed C1–N3, C2–H4
Ea = 55.7 kcal/mol   ΔE 13.1 kcal/mol

C[NH:3]C.OCc1c[cH:1][cH:2]cn1>>C[N:3](C)[CH:2]1C=NC(CO)=C[CH2:1]1
broken N3–H4; formed C1–H4, C2–N3
Ea = 65.0 kcal/mol   ΔE 14.2 kcal/mol

C/C(=C/[OH:1])[C:2](C)(F)[Cl:3]>>C/C(C=[O:1])=[C:2](/C)F.[ClH:3]
broken O1–H4, C2–Cl3; formed Cl3–H4
Ea = 20.7 kcal/mol   ΔE 7.6 kcal/mol

C/C(=C/[OH:1])[C:2](C)(Cl)[F:3]>>C/C(C=[O:1])=[C:2](/C)Cl.[FH:3]
broken O1–H4, C2–F3; formed F3–H4
Ea = 29.5 kcal/mol   ΔE 5.1 kcal/mol

C/C(=C/O)[C:1](Cl)([CH3:2])[F:3]>>C/C(=C/O)[C:1](Cl)=[CH2:2].[FH:3]
broken C1–F3, C2–H4; formed F3–H4
Ea = 62.3 kcal/mol   ΔE 18.1 kcal/mol

CC(F)(Cl)/[C:1](C)=C\[OH:2]>>C[C@@](F)(Cl)[C@H:1](C)C=[O:2]
broken O2–H3; formed C1–H3
Ea = 66.4 kcal/mol   ΔE -5.7 kcal/mol

C[C:1](N1SS1)=[O:2].FC1=[CH:3]N[NH:4]1>>C[C@@:1](N1SS1)([OH:2])[C@@H:3]1N[N:4]=C1F
broken N4–H5; formed C1–C3, O2–H5
Ea = 23.6 kcal/mol   ΔE -25.1 kcal/mol

C[C:1](N1SS1)=[O:2].FC1=[CH:3]N[NH:4]1>>C[C@:1](N1SS1)([OH:2])[C@@H:3]1N[N:4]=C1F
broken N4–H5; formed C1–C3, O2–H5
Ea = 25.8 kcal/mol   ΔE -27.9 kcal/mol

F[C:3]1=[CH:4]NN1.S1SN1C([CH3:1])=[O:2]>>F[C@@H:3]1NN[C@H:4]1[O:2]C(N1SS1)=[CH2:1]
broken C1–H5; formed O2–C4, H5–C3
Ea = 38.8 kcal/mol   ΔE -7.2 kcal/mol

C[BH2:3].Clc1ccc(-c2n[cH:1]cc[cH:2]2)cc1>>C[BH:3][CH:2]1C=C[CH2:1]N=C1c1ccc(Cl)cc1
broken B3–H4; formed C1–H4, C2–B3
Ea = 28.9 kcal/mol   ΔE -3.6 kcal/mol

B[CH3:3].Clc1ccc(-[c:2]2cc[cH:1]cn2)cc1>>B[CH2:3][C@H:1]1C=C[C@H:2](c2ccc(Cl)cc2)N=C1
broken C3–H4; formed C1–C3, C2–H4
Ea = 59.6 kcal/mol   ΔE 17.0 kcal/mol